Computed reactions and their energies (gas phase, electronic energies; reactants and products apart; closed-shell steps only)

**CC1=N[C@@H]([C@@H](C)N)CC1**

| product | reaction energy (kJ/mol) | kind |
|---|---|---|
| CC1CCC=N1.CC=N | 107 ± 3 |  |

**C=CC(N)NO.CSC=C1CC1**

| product | reaction energy (kJ/mol) | kind |
|---|---|---|
| CS[C@@H](CC[C@H](N)NO)C1=CC1 | -46 ± 4 | addition |
| CS[C@@H](CC[C@@H](N)NO)C1=CC1 | -46 ± 4 | addition |
| CS[C@@H](C1=CC1)[C@@H](C)[C@H](N)NO | -42 ± 4 | addition |
| CS[C@@H](C1=CC1)[C@H](C)[C@H](N)NO | -38 ± 4 | addition |

**CC(S)(CS)C(=O)N=S**

| product | reaction energy (kJ/mol) | kind |
|---|---|---|
| CC1(S)CS[SH+]N=C1[O-] | -33 ± 9 |  |
| CC1(S)CSSNC1=O | -173 ± 9 |  |